Reactions found by calculation (gas phase, electronic energies; products apart; closed-shell steps only)

CC(C)(C)c1c[cH:3][n:2][o:1]1>>CC(C)(C)C(C=[C:3]=[NH:2])=[O:1]
broken O1–N2, C3–H4; formed N2–H4
ΔE -1 ± 1 kcal/mol; barrier 61 ± 1 kcal/mol

CC(C)([c:1]1cc[n:2]o1)[CH3:3]>>CC1(C)[C:1]2(C=C[NH:2]O2)[CH2:3]1
broken C3–H4; formed C1–C3, N2–H4
ΔE +47 ± 1 kcal/mol; barrier 91 ± 1 kcal/mol

CC(C)(C)c1on[cH:2][cH:1]1>>CC(C)(C)C(O[N+]#[C-:2])=[CH2:1]
broken C1–C2, C2–H3; formed C1–H3
ΔE +64 ± 1 kcal/mol; barrier 101 ± 1 kcal/mol

CP(C)c1cc([CH2:1][C:2](=O)[OH:3])on1>>CP(C)c1cc([CH:1]=[C:2]=O)on1.[OH2:3]
broken C1–H4, C2–O3; formed O3–H4
ΔE +35 ± 1 kcal/mol; barrier 75 ± 1 kcal/mol

CP(C)c1cc([CH2:1][C:2](=O)[OH:3])on1>>CP(C)c1cc([CH3:1])on1.O=[C:2]=[O:3]
broken C1–C2, O3–H4; formed C1–H4
ΔE -8 ± 1 kcal/mol; barrier 75 ± 1 kcal/mol

CN(C)c1[cH:1]c([N+](=O)[O-])[n:3][o:2]1>>CN(C)C([CH:1]1C([N+](=O)[O-])=[N:3]1)=[O:2]
broken O2–N3; formed C1–N3
ΔE +11 ± 1 kcal/mol; barrier 46 ± 2 kcal/mol

CN(C)c1c[c:1]([N+:2](=O)[O-:3])no1>>CN(C)c1c[c:1]([O:3][N:2]=O)no1
broken C1–N2; formed C1–O3
ΔE -4 ± 1 kcal/mol; barrier 61 ± 1 kcal/mol

CN(C)c1cc([N+:2](=O)[O-:3])[n:1]o1>>CN(C)c1cc(=[N+:2]=O)[n:1]([O-:3])o1
broken N2–O3; formed N1–O3
ΔE +31 ± 1 kcal/mol; barrier 86 ± 1 kcal/mol

Brc1noc([CH2:2][OH:3])[cH:1]1>>BrC1=NOC(=[CH2:2])[CH:1]1[OH:3]
broken C2–O3; formed C1–O3
ΔE +18 ± 1 kcal/mol; barrier 76 ± 1 kcal/mol

Brc1c[c:1]([CH2:2][OH:3])on1>>Brc1c[cH:1]on1.[CH2:2]=[O:3]
broken C1–C2, O3–H4; formed C1–H4
ΔE +20 ± 1 kcal/mol; barrier 96 ± 1 kcal/mol

O[CH2:2]c1cc(Br)n[o:1]1>>O/[CH:2]=C1\C=C(Br)[N-][OH+:1]1
broken C2–H3; formed O1–H3
ΔE +71 ± 1 kcal/mol; barrier 99 ± 1 kcal/mol

O[CH2:2]c1cc(Br)n[o:1]1>>O/[CH:2]=C1/C=C(Br)[N-][OH+:1]1
broken C2–H3; formed O1–H3
ΔE +69 ± 1 kcal/mol; barrier 103 ± 1 kcal/mol

OCc1o[n:2]c(Br)[cH:1]1>>OCC1=[C:1]=C(Br)[NH:2]O1
broken C1–H3; formed N2–H3
ΔE +56 ± 1 kcal/mol; barrier 107 ± 1 kcal/mol

CC(=O)c1c[cH:3][n:2][o:1]1>>CC(=O)C(C=[C:3]=[NH:2])=[O:1]
broken O1–N2, C3–H4; formed N2–H4
ΔE -3 ± 1 kcal/mol; barrier 60 ± 1 kcal/mol

c1cc(C([CH3:1])=[O:2])on1>>c1cc(C(=[CH2:1])[OH:2])on1
broken C1–H3; formed O2–H3
ΔE +10 ± 1 kcal/mol; barrier 71 ± 1 kcal/mol

O=[C:2]([c:1]1ccno1)[CH3:3]>>O=[C:2]=[CH2:3].c1c[cH:1]on1
broken C1–C2, C3–H4; formed C1–H4
ΔE +30 ± 1 kcal/mol; barrier 89 ± 1 kcal/mol

Brc1noc([CH2:2][C:3]#[CH:4])[cH:1]1>>BrC1=NOC2=[CH:2][CH:3]=[CH:4][CH:1]12
broken C2–H5; formed C1–C4, C3–H5
ΔE -1 ± 1 kcal/mol; barrier 70 ± 1 kcal/mol

C#C[CH2:3][c:2]1onc(Br)[cH:1]1>>C#C[C@@H:3]1[C@H:1]2C(Br)=NO[C@H:2]21
broken C3–H4; formed C1–C3, C2–H4
ΔE +29 ± 1 kcal/mol; barrier 75 ± 2 kcal/mol